Easiest reactions found, calculated (electronic energies, gas phase; relative to the pair in contact; closed-shell steps only; ±1.2 kJ/mol)

**C=C=O.[Cl-]**

| product | reaction energy (kJ/mol) | barrier (kJ/mol) |
|---|---|---|
| [O-]/C=C\Cl | +95 | 232 |
| [O-]/C=C/Cl | +99 | 287 |